Easiest reactions found, calculated (gas phase, no zero-point energy; products apart; closed-shell steps only; from a machine-learned potential)

Reactions of C=C(C)CN(CC)CC
- C/C=N/CC.C=C(C)C: ΔE 7 ± 1 kcal/mol, barrier 56 ± 1 kcal/mol
- C=C.C=C(C)CNCC: ΔE 21 ± 1 kcal/mol, barrier 67 ± 1 kcal/mol
- CCN(CC)[C@H]1C[C@H]1C: ΔE 7 ± 1 kcal/mol, barrier 77 ± 2 kcal/mol

* * *

Reactions of CC[C@H]1COC(=O)[C@@]1(C)Cl
- C=C1C(=O)OCC1CC.Cl: ΔE 19 ± 1 kcal/mol, barrier 55 ± 1 kcal/mol
- C=C(CC)C(C)(Cl)C(=O)O: ΔE 11 ± 1 kcal/mol, barrier 84 ± 1 kcal/mol
- CC[C@@H](C=O)[C@](C)(Cl)C=O: ΔE 24 ± 1 kcal/mol, barrier 85 ± 1 kcal/mol